Computed reactions, easiest found (electronic energies, gas phase; reactants and products apart; closed-shell steps only; from a machine-learned potential)

Reactions of ClC1(CBr)CO1
- O=C(CCl)CBr: ΔE -22.3 ± 0.4 kcal/mol; activation energy 49.5 ± 0.4 kcal/mol
- Br/C=C1/CO1.Cl: ΔE 28.8 ± 0.4 kcal/mol; activation energy 57.2 ± 0.4 kcal/mol
- O=CC(Cl)CBr: ΔE -19.2 ± 0.4 kcal/mol; activation energy 58.0 ± 2.0 kcal/mol
- Br/C=C1\CO1.Cl: ΔE 29.5 ± 0.4 kcal/mol; activation energy 58.0 ± 0.4 kcal/mol
- ClC1(Br)COC1: ΔE 4.3 ± 0.4 kcal/mol; activation energy 60.5 ± 0.5 kcal/mol
- OC/C(Cl)=C/Br: ΔE -8.3 ± 0.4 kcal/mol; activation energy 66.1 ± 0.4 kcal/mol
- OC/C(Cl)=C\Br: ΔE -6.9 ± 0.4 kcal/mol; activation energy 66.8 ± 0.5 kcal/mol

Reactions of B1CCO1.CC1OC=C1Cl
- C[C@H]1OC[C@]1(Cl)B1CCO1: ΔE -39.3 ± 0.7 kcal/mol; activation energy 19.0 ± 0.7 kcal/mol
- CC1OBCCO/C=C\1Cl: ΔE -47.5 ± 0.7 kcal/mol; activation energy 34.0 ± 0.7 kcal/mol

Reactions of C=CC1(CCl)CN1C
- C=NC/C(=C\C)CCl: ΔE -15.0 ± 0.6 kcal/mol; activation energy 29.8 ± 0.6 kcal/mol
- C=NC/C(=C/C)CCl: ΔE -15.2 ± 0.6 kcal/mol; activation energy 47.9 ± 0.6 kcal/mol
- C=C/C(=C/Cl)CNC: ΔE -11.0 ± 0.6 kcal/mol; activation energy 62.5 ± 0.6 kcal/mol

Reactions of NCO[C@H]1C(=O)C(=S)[C@H]1C=O
- NCOC1C=C(S)C1=O.[C-]#[O+]: ΔE -2.4 ± 0.8 kcal/mol; activation energy 34.4 ± 0.8 kcal/mol
- C=N.O=C[C@@H]1C(=S)C(=O)[C@@H]1O: ΔE 17.7 ± 0.8 kcal/mol; activation energy 48.4 ± 0.8 kcal/mol
- NCOC=C=O.O=CC=C=S: ΔE 27.5 ± 0.8 kcal/mol; activation energy 52.6 ± 0.8 kcal/mol
- NCO[C@]12S[C@H](C1=O)[C@H]2C=O: ΔE 7.8 ± 0.8 kcal/mol; activation energy 54.0 ± 0.8 kcal/mol
- NCOC1C(=O)C(S)=C1C=O: ΔE -9.2 ± 0.8 kcal/mol; activation energy 64.1 ± 0.8 kcal/mol

Reactions of C/C=C/C1(C)CO1
- CC1=CC(C)OC1: ΔE -19.7 ± 0.3 kcal/mol; activation energy 48.1 ± 2.0 kcal/mol
- C=C(/C=C/C)CO: ΔE -9.7 ± 0.3 kcal/mol; activation energy 56.6 ± 0.3 kcal/mol
- CC/C=C(/C)C=O: ΔE -21.0 ± 0.3 kcal/mol; activation energy 62.6 ± 2.0 kcal/mol
- CC=C=C(C)CO: ΔE 3.2 ± 0.3 kcal/mol; activation energy 71.2 ± 0.3 kcal/mol

Reactions of C#CC(C)C(=C)CO
- C=C1COC(=C)C1C: ΔE -27.8 ± 0.3 kcal/mol; activation energy 56.4 ± 0.3 kcal/mol
- CC1=C(CO)CC=C1: ΔE -37.2 ± 0.3 kcal/mol; activation energy 68.7 ± 0.3 kcal/mol
- C#CCO.C=C=CC: ΔE 37.5 ± 0.3 kcal/mol; activation energy 74.6 ± 0.3 kcal/mol